Easiest reactions found, calculated (gas phase, no zero-point energy; products apart; machine-learned potential)

reaction, barrier, reaction energy (kJ/mol)
C/N=C1/NN=C(C)C1=O>>C=Nc1[nH]nc(C)c1O,136 ± 3,-22 ± 3
C/N=C1/NN=C(C)C1=O>>CNC1=NN=C(C)C1=O,245 ± 3,+10 ± 3
C/N=C1/NN=C(C)C1=O>>C=NC1=C([O-])C(C)N=[NH+]1,434 ± 3,+68 ± 3
C/N=C1/NN=C(C)C1=O>>C/N=C1/N=NC(C)C1=O,461 ± 9,+67 ± 3
C/N=C1/NN=C(C)C1=O>>C/N=C1/N=NC(C)=C1O,485 ± 9,+86 ± 3
C=NC(S)(CNCCl)OC>>C=[NH+]C([S-])(CNCCl)OC,152 ± 3,+61 ± 3
C=NC(S)(CNCCl)OC>>C=NC(=S)CNCCl.CO,168 ± 3,+44 ± 3
C=NC(S)(CNCCl)OC>>C/N=C(\S)CNCCl.C=O,201 ± 3,+15 ± 3
C=NC(S)(CNCCl)OC>>C=NC(CS)(NCCl)OC,277 ± 3,-20 ± 3
C=NC(S)(CNCCl)OC>>COC1(CNCCl)SN1C,281 ± 9,+54 ± 3
O=C1O[C@@H]2N[C@]12F>>O=C=C(F)NC=O,102 ± 2,-72 ± 2
O=C1O[C@@H]2N[C@]12F>>N=C(F)C=O.[C-]#[O+],137 ± 2,-119 ± 2
O=C1O[C@@H]2N[C@]12F>>[O-]c1oc[nH+]c1F,150 ± 9,-63 ± 2
O=C1O[C@@H]2N[C@]12F>>N=CC1(F)OC1=O,153 ± 2,-37 ± 2
O=C1O[C@@H]2N[C@]12F>>O=C([O-])C1(F)C=[NH+]1,162 ± 2,+146 ± 2
O=C1O[C@@H]2N[C@]12F>>O=C1OCN=C1F,268 ± 2,-194 ± 2
CCC1=C=NC2(C)C=C2C1>>CC[C@@]1(C#N)C[C@]12C=C2C,40 ± 3,-138 ± 3
CCC1=C=NC2(C)C=C2C1>>C=C=C/C(C)=N/C#CCC,130 ± 4,-132 ± 3